Isomers by computed energy, kJ/mol (gas phase, electronic energies; best shapes found; from a machine-learned potential, ±2 kJ/mol)

| isomer | energy |
|---|---|
| OC(=S)C1CCOC1 | 0 |
| C=C(CCO)C(=O)S | 21 |
| C=C(CCO)C(O)=S | 26 |
| CC1(CCO)SC1=O | 44 |
| O/C(S)=C1\CCOC1 | 60 |
| OCCC1=C(O)SC1 | 91 |